Calculated reactions, lowest barriers found (gas phase, no zero-point energy; reactants and products apart; closed-shell steps only; machine-learned potential)

C/C(P)=C/N.CC1=CC=NC1

| product | barrier (kcal/mol) | reaction energy (kcal/mol) | kind |
|---|---|---|---|
| CC(=P)[C@@H](N)[C@]1(C)CC=NC1 | 33 ± 1 | -10 ± 1 | addition |
| CC(=P)[C@@H](N)[C@@]1(C)CC=NC1 | 34 ± 1 | -11 ± 1 | addition |

COC1=NN(C)CCC(=O)C1

| product | barrier (kcal/mol) | reaction energy (kcal/mol) | kind |
|---|---|---|---|
| COC1=N[NH+](C)CC=C([O-])C1 | 57 ± 1 | +45 ± 1 | hydrogen shift |
| CO[C@@]12CC(=O)[C@@H]1CN(C)N2 | 68 ± 1 | +19 ± 1 |  |
| C=O.CN1CCC(=O)C[C]N1 | 88 ± 1 | +62 ± 1 | loss of formaldehyde |
| COC1=NN2CCC(O)(C1)C2 | 108 ± 1 | +1 ± 1 |  |

O=C1[C@H](O)CC[C@@H]1c1ccccc1

| product | barrier (kcal/mol) | reaction energy (kcal/mol) | kind |
|---|---|---|---|
| O=C1[C@H]2CC[C@@H]1[C@H]1C=CC=C[C@@H]1O2 | 90 ± 1 | +35 ± 1 |  |
| CCC(C(=O)C=O)c1ccccc1 | 94 ± 1 | +10 ± 1 |  |

C#CC(=C)N(C)C#N

| product | barrier (kcal/mol) | reaction energy (kcal/mol) | kind |
|---|---|---|---|
| [C-]#[N+]C/C(C#C)=N/C | 58 ± 1 | +13 ± 1 | [2,3] sigmatropic shift |
| C=C=C=C.C=NC#N | 59 ± 1 | +30 ± 1 |  |
| C#C[C-](C)[N+](=C)C#N | 80 ± 2 | +33 ± 1 | [1,4] hydrogen shift |